Calculated reactions and barriers (gas phase, electronic energies; products apart; closed-shell steps only; from a machine-learned potential, ±0.8 kcal/mol)

C/C=C(\O)[C@:1]1(N)N=[CH:2][C@H:3](C)[NH:4]1 → C/C=C(O)/[C:1](N)=N\[CH2:2][C:3](C)=[NH:4] (rearrangement): broken C1-N4, C3-H5; formed C2-H5; reaction energy 3.6 kcal/mol   Ea = 59.9 kcal/mol

C/C=[C:1](\O)[C@:2]1(N)N=C[C@H](C)[NH:3]1 → C/C=[CH:1]\O.CC1C=N[C:2](N)=[N:3]1 (fragmentation): broken C1-C2, N3-H4; formed C1-H4; reaction energy 8.8 kcal/mol   Ea = 80.3 kcal/mol

C/C=C(\O)[C@:1]1([NH2:2])N=C[C@H](C)[NH:3]1 → C/C=C(\O)[C:1](/N=C\C(C)[NH2:3])=[NH:2] (rearrangement): broken C1-N3, N2-H4; formed N3-H4; reaction energy 7.5 kcal/mol   Ea = 82.8 kcal/mol

C/[CH:1]=[C:2](\O)[C@]1(N)N=C[C@H]([CH3:3])N1 → C[CH2:1][C@:2]1(O)[C@]2(N)N=C[C@@H](N2)[CH2:3]1 (rearrangement): broken C3-H4; formed C1-H4, C2-C3; reaction energy -6.5 kcal/mol   Ea = 100.6 kcal/mol